Calculated reactions (gas phase, no zero-point energy; reactants and products apart; closed-shell steps only; from a machine-learned potential)

reactant: CC[C@@H:1]1C=C(C)[C@@H](C)[N:2]1[OH:3]
product: CC[C:1]1=[N:2]C(C)C(C)=C1.[OH2:3]
bonds: broken C1–H4, N2–O3; formed O3–H4
reaction energy: -35.1 ± 0.7 kcal/mol
barrier: 54.4 ± 0.7 kcal/mol

reactant: CC[C@@H:1]1C=C(C)[C@@H](C)[N:2]1[OH:3]
product: CC[CH2:1]/C=C(/C)C(C)[N:2]=[O:3]
bonds: broken C1–N2, O3–H4; formed C1–H4
reaction energy: 18.2 ± 0.7 kcal/mol
barrier: 100.7 ± 0.7 kcal/mol

---

reactant: CC1(C)C2=[CH:1]CC1[CH2:2][O:3]2
product: CC1(C)C(=[O:3])[C@H:1]2C[C@@H]1[CH2:2]2
bonds: broken C2–O3; formed C1–C2
reaction energy: -68.5 ± 0.4 kcal/mol
barrier: 21.1 ± 2.0 kcal/mol

reactant: CC1(C)C2=[CH:1]CC1[CH2:2]O2
product: CC1(C)C2=[O+][CH-:2]C1C[CH2:1]2
bonds: broken C2–H3; formed C1–H3
reaction energy: 2.4 ± 2.0 kcal/mol
barrier: 54.4 ± 2.0 kcal/mol

---

reactant: CS[C:1](CCl)=[S:2].PCC(=[CH2:3])[NH2:4]
product: CS[CH:1](CCl)[S:2][CH2:3]C(CP)=[NH:4]
bonds: broken N4–H5; formed C1–H5, S2–C3
reaction energy: -14.1 ± 0.8 kcal/mol
barrier: 23.2 ± 0.8 kcal/mol

reactant: CSC(=[S:1])[CH2:2]Cl.N[C:4](CP)=[CH2:3]
product: CS/C([S:1][CH2:3][CH:4](N)CP)=[CH:2]\Cl
bonds: broken C2–H5; formed S1–C3, H5–C4
reaction energy: -6.7 ± 0.8 kcal/mol
barrier: 32.5 ± 0.8 kcal/mol

reactant: C=C(N)C[PH2:3].CS[C:1](CCl)=[S:2]
product: C=C(N)C[PH:3][C:1](CCl)(SC)[SH:2]
bonds: broken P3–H4; formed C1–P3, S2–H4
reaction energy: -14.7 ± 0.8 kcal/mol
barrier: 55.9 ± 0.8 kcal/mol

reactant: C=C(N)C[PH2:3].C[S:1][C:2](=S)CCl
product: C=C(N)C[PH:3][C:2](=S)CCl.C[SH:1]
bonds: broken S1–C2, P3–H4; formed S1–H4, C2–P3
reaction energy: 3.6 ± 0.8 kcal/mol
barrier: 59.0 ± 0.8 kcal/mol

---

reactant: N#C[C:1]1([Cl:2])C=NO[CH2:3]1
product: N#C[c:1]1cno[cH:3]1.[ClH:2]
bonds: broken C1–Cl2, C3–H4; formed Cl2–H4
reaction energy: -11.7 ± 0.6 kcal/mol
barrier: 47.4 ± 0.6 kcal/mol

reactant: N#CC1(Cl)C=[N:1][O:2][CH2:3]1
product: N#CC(Cl)(C=[NH:1])[CH:3]=[O:2]
bonds: broken N1–O2, C3–H4; formed N1–H4
reaction energy: -20.2 ± 0.6 kcal/mol
barrier: 57.4 ± 2.1 kcal/mol

reactant: N#CC1(Cl)[CH:1]=N[O:2][CH2:3]1
product: N#C[C@@]1(Cl)[C@H:1](N=[O:2])[CH2:3]1
bonds: broken O2–C3; formed C1–C3
reaction energy: 30.9 ± 0.6 kcal/mol
barrier: 65.2 ± 2.1 kcal/mol

reactant: N#CC1(Cl)CO[N:2]=[CH:1]1
product: N#CC1(Cl)CO[NH:2][C:1]1
bonds: broken C1–H3; formed N2–H3
reaction energy: 34.1 ± 0.6 kcal/mol
barrier: 73.8 ± 0.6 kcal/mol

reactant: N#C[C:1]1(Cl)CON=[CH:2]1
product: N#C[CH:1](Cl)CO[N+]#[C-:2]
bonds: broken C1–C2, C2–H3; formed C1–H3
reaction energy: 40.5 ± 0.6 kcal/mol
barrier: 77.1 ± 0.6 kcal/mol

---

reactant: OCC[N:1]1C=CC=C[CH2:2]1
product: OCC/[N:1]=C/C=C\C=[CH2:2]
bonds: broken N1–C2
reaction energy: 11.3 ± 0.6 kcal/mol
barrier: 34.5 ± 0.6 kcal/mol

reactant: C1=[CH:1]CN(CC[OH:3])[CH:2]=C1
product: C1=C[CH:2]2N(CC[O:3]2)C[CH2:1]1
bonds: broken O3–H4; formed C1–H4, C2–O3
reaction energy: -4.5 ± 0.6 kcal/mol
barrier: 41.6 ± 0.6 kcal/mol

reactant: C1=C[CH:1]=[CH:2]N(CC[OH:3])C1
product: C1=C[CH2:1][CH:2]2N(C1)CC[O:3]2
bonds: broken O3–H4; formed C1–H4, C2–O3
reaction energy: -4.9 ± 0.6 kcal/mol
barrier: 51.0 ± 0.6 kcal/mol

reactant: C1=C[CH:1]=CN(CC[OH:2])C1
product: C1=C[CH2:1]C=[N+](CC[O-:2])C1
bonds: broken O2–H3; formed C1–H3
reaction energy: 43.7 ± 0.7 kcal/mol
barrier: 58.3 ± 0.7 kcal/mol

reactant: OC[CH2:3][N:2]1C=CC=[CH:1]C1
product: OC[CH2:3][CH:1]1C=CC=[N:2]C1
bonds: broken N2–C3; formed C1–C3
reaction energy: -3.8 ± 0.6 kcal/mol
barrier: 58.7 ± 0.6 kcal/mol

reactant: C1=[CH:1]CN(CC[OH:3])[CH:2]=C1
product: C1=C[CH2:2]N2CC[O:3][CH:1]1C2
bonds: broken O3–H4; formed C1–O3, C2–H4
reaction energy: -0.3 ± 0.7 kcal/mol
barrier: 68.4 ± 0.6 kcal/mol

---

reactant: O=C(O)[N:1]1C=CC=C[CH2:2]1
product: O=C(O)/[N:1]=C/C=C\C=[CH2:2]
bonds: broken N1–C2
reaction energy: 19.5 ± 0.6 kcal/mol
barrier: 39.3 ± 0.6 kcal/mol

reactant: O=[C:3](O)[N:2]1C=CC=[CH:1]C1
product: O=[C:3](O)[CH:1]1C=CC=[N:2]C1
bonds: broken N2–C3; formed C1–C3
reaction energy: 8.0 ± 0.6 kcal/mol
barrier: 58.9 ± 0.7 kcal/mol

reactant: O[C:3](N1C[CH:1]=CC=[CH:2]1)=[O:4]
product: O[C@:3]12N3C[C@H:1](C=C[C@H:2]31)[O:4]2
bonds: formed C1–O4, C2–C3
reaction energy: 39.9 ± 0.6 kcal/mol
barrier: 65.9 ± 0.6 kcal/mol

reactant: O=C(O)N1C=C[CH:1]=C[CH2:2]1
product: O=C(O)N1C=C[CH2:1]C=[CH:2]1
bonds: broken C2–H3; formed C1–H3
reaction energy: -2.1 ± 0.6 kcal/mol
barrier: 74.7 ± 0.6 kcal/mol

reactant: O[C:3](N1C=C[CH:1]=C[CH2:2]1)=[O:4]
product: O[C:3]1([OH:4])N2C=C[CH:1]1C=[CH:2]2
bonds: broken C2–H5; formed C1–C3, O4–H5
reaction energy: 51.7 ± 0.6 kcal/mol
barrier: 77.1 ± 0.7 kcal/mol

---

reactant: CC#C[N:1]1C=CC=C[CH2:2]1
product: CC#C/[N:1]=C/C=C\C=[CH2:2]
bonds: broken N1–C2
reaction energy: 8.5 ± 0.6 kcal/mol
barrier: 31.1 ± 0.6 kcal/mol

reactant: CC#[C:3][N:2]1C=CC=[CH:1]C1
product: CC#[C:3][CH:1]1C=CC=[N:2]C1
bonds: broken N2–C3; formed C1–C3
reaction energy: -7.3 ± 0.6 kcal/mol
barrier: 57.1 ± 0.6 kcal/mol

reactant: C(#[C:3]N1CC=C[CH:1]=[CH:2]1)[CH3:4]
product: C(=[C:3]1N2CC=C[CH2:1][CH:2]21)=[CH2:4]
bonds: broken C4–H5; formed C1–H5, C2–C3
reaction energy: 21.1 ± 0.6 kcal/mol
barrier: 72.1 ± 0.7 kcal/mol

reactant: CC#CN1[CH:2]=CC=[CH:1][CH2:3]1
product: CC#CN1[C@H:2]2C=C[CH2:1][C@@H:3]12
bonds: broken C3–H4; formed C1–H4, C2–C3
reaction energy: 15.6 ± 0.6 kcal/mol
barrier: 73.5 ± 0.6 kcal/mol

---

reactant: CC(C)(C)/C(Br)=[C:2](/[CH3:1])[Br:3]
product: CC(C)(C)C(Br)=[C:2]=[CH2:1].[BrH:3]
bonds: broken C1–H4, C2–Br3; formed Br3–H4
reaction energy: 24.8 ± 0.7 kcal/mol
barrier: 62.5 ± 0.6 kcal/mol

reactant: CC(C)(C)/[C:2](=C(\Br)[CH3:1])[Br:3]
product: CC(C)(C)[C:2]1=C(Br)[CH2:1]1.[BrH:3]
bonds: broken C1–H4, C2–Br3; formed C1–C2, Br3–H4
reaction energy: 43.5 ± 0.7 kcal/mol
barrier: 75.9 ± 0.6 kcal/mol

---

reactant: C#C[N:1]1C=CC=C[CH2:2]1
product: C#C/[N:1]=C/C=C\C=[CH2:2]
bonds: broken N1–C2
reaction energy: 9.0 ± 0.6 kcal/mol
barrier: 31.5 ± 0.6 kcal/mol

reactant: C#C[N:1]1C=CC=C[CH2:2]1
product: C#C/[N:1]=C\C=C/C=[CH2:2]
bonds: broken N1–C2
reaction energy: 9.7 ± 0.6 kcal/mol
barrier: 53.2 ± 0.6 kcal/mol

reactant: C#CN1C=[CH:1]C=C[CH2:2]1
product: C#C[N+]1=C[CH2:1]C=C[CH-:2]1
bonds: broken C2–H3; formed C1–H3
reaction energy: 28.0 ± 0.6 kcal/mol
barrier: 53.4 ± 0.6 kcal/mol

reactant: C#[C:3][N:2]1C=CC=[CH:1]C1
product: C#[C:3][CH:1]1C=CC=[N:2]C1
bonds: broken N2–C3; formed C1–C3
reaction energy: -7.3 ± 0.6 kcal/mol
barrier: 57.6 ± 0.6 kcal/mol

---

reactant: C1NN1[CH:2]=[S:1].NC(Cl)C(=[NH:3])[SH:4]
product: N[C@@H](Cl)C([NH:3][C@@H:2](N1CN1)[SH:1])=[S:4]
bonds: broken S4–H5; formed S1–H5, C2–N3
reaction energy: -25.0 ± 0.8 kcal/mol
barrier: 23.7 ± 0.8 kcal/mol

---

reactant: CO/C(F)=C(\C)C[CH:2]([CH2:1]C)[NH2:3]
product: CO/C(F)=C(\C)C/[CH:2]=[CH:1]/C.[NH3:3]
bonds: broken C1–H4, C2–N3; formed N3–H4
reaction energy: 13.9 ± 0.8 kcal/mol
barrier: 79.9 ± 0.8 kcal/mol

---

reactant: C=C[CH2:1]/N=[C:2](\Cl)C(O)[CH:3]=[CH2:4]
product: C=C/[CH:1]=N/[C@:2]1(Cl)[C@H](O)[C@@H:3]1[CH3:4]
bonds: broken C1–H5; formed C2–C3, C4–H5
reaction energy: 4.5 ± 0.7 kcal/mol
barrier: 52.7 ± 0.7 kcal/mol

reactant: C=C[CH2:1]/N=[C:2](\Cl)C(O)[CH:3]=[CH2:4]
product: C=C/[CH:1]=N/[C@:2]1(Cl)[C@H](O)[C@H:3]1[CH3:4]
bonds: broken C1–H5; formed C2–C3, C4–H5
reaction energy: 4.2 ± 0.7 kcal/mol
barrier: 60.8 ± 0.7 kcal/mol

reactant: C=CC(O)/[C:3](=N/C[CH:2]=[CH2:1])[Cl:4]
product: C=C[C@@H](O)[C:3]1=NC[C@H:2]([Cl:4])[CH2:1]1
bonds: broken C3–Cl4; formed C1–C3, C2–Cl4
reaction energy: -19.1 ± 0.7 kcal/mol
barrier: 60.8 ± 0.7 kcal/mol